Calculated reaction energies (gas phase, no zero-point energy; relative to separate molecules; ±4 kJ/mol)

O=c1[nH]sc(=O)o1.S=CC1=NCC1
1. O=C1OC(O)(N2CCC2=C=S)NS1; ΔE = +29 kJ/mol
2. O=C1NS[C@](O)([C@@]2(C=S)CC=N2)O1; ΔE = -1 kJ/mol
3. O=C1NS[C@H](O[C@]2(C=S)CC=N2)O1; ΔE = +47 kJ/mol

---

CCN(/C(N)=N\C)C(C)F
1. CCN(C(=N)NC)C(C)F; ΔE = -6 kJ/mol